Computed reactions, easiest found (electronic energies, gas phase; products apart; from a machine-learned potential)

Start: [N-]=[N+]=N/C=C/C(F)(F)F

| product | barrier (eV) | reaction energy (eV) | kind |
|---|---|---|---|
| FC(F)(F)C1C=N1.N#N | 1.44 ± 0.09 | -1.13 ± 0.03 | loss of nitrogen |
| FC(F)(F)C1C=NN=N1 | 1.49 ± 0.03 | -0.10 ± 0.03 | ring closure (ring of 5) |
| N=NN=C=CC(F)(F)F | 2.98 ± 0.03 | 1.19 ± 0.03 | [1,4] hydrogen shift |
| FC(F)(F)[C@@H]1[C@H]2N=NN21 | 3.44 ± 0.03 | 1.94 ± 0.03 |  |